Calculated barriers (gas phase, no zero-point energy; relative to separate molecules)

**C=C(P)C1=CC1.CN(C)C(=O)F**

| product | barrier (kJ/mol) |
|---|---|
| CN(C)C(O)(F)CC(=P)C1=CC1 | 163 ± 4 |
| CN(CCC(P)=C1CC1)C(=O)F | 181 ± 9 |
| C=C(P)C1(OC(F)N(C)C)C=C1 | 234 ± 4 |
| C=C(PC(=O)N(C)C)C1=CC1.F | 258 ± 4 |